Hydrogen shift, calculated barrier (gas phase, electronic energies; closed-shell steps only; machine-learned potential, ±0.7 kcal/mol)

(barrier; kcal/mol)
CC1=C(F)C(C)C(C)(C)O1 | CC1=C(F)[C-](C)C(C)(C)[OH+]1 | 84.8
[OH2+]/N=C\Cc1cccs1 | O/N=C\Cc1ccc[sH+]1 | 6.9
CS(=O)C/C(Cc1ccccc1)=N/[OH2+] | C[S+](O)C/C(Cc1ccccc1)=N/O | 8.6
[OH2+]/N=C\Cc1ccncc1 | O/N=C\CC1=CC=[N+]=CC1 | 8.3
C=CC([Se]C)c1ccc(F)cc1 | C=C/C([Se]C)=C1/C=CC(F)=CC1 | 88.7
[OH2+]/N=C\Cc1cccs1 | O/N=C\CC1=[S+]C=CC1 | 5.8